Computed reactions and their energies (gas phase, no zero-point energy; products apart; ±0.8 kcal/mol)

**C=CC(OC(C)=O)SC#N**

| product | reaction energy (kcal/mol) | kind |
|---|---|---|
| CC(=O)O/C=C\CN=C=S | -5.1 | [3,3] sigmatropic shift |
| CC(=O)OC/C=C/SC#N | -0.7 | [3,3] sigmatropic shift |
| C=C=COC(C)=O.N=C=S | 30.3 |  |
| CC1(O)CC=C(SC#N)O1 | 3.6 |  |
| C=CC(OC(=C)O)SC#N | 27.9 | [1,3] hydrogen shift |

**C=CC(SC#N)c1ccc(OC)cc1**

| product | reaction energy (kcal/mol) | kind |
|---|---|---|
| COc1ccc(/C=C/CN=C=S)cc1 | -5.8 | [3,3] sigmatropic shift |
| COc1ccc(/C=C\CN=C=S)cc1 | -4.8 | [3,3] sigmatropic shift |
| C=C/C=C1/C=CC(OC)=CC1N=C=S | 19.7 | [3,3] sigmatropic shift |
| C=C/C=C1\C=CC(OC)=CC1N=C=S | 21.6 | [3,3] sigmatropic shift |
| C=C[C@H]1SC2=N[C@@H]3C=C1[C@H]2C=C3OC | 73.3 |  |

**C=CC(SC#N)c1ccc(C)cc1**

| product | reaction energy (kcal/mol) | kind |
|---|---|---|
| Cc1ccc(/C=C/CN=C=S)cc1 | -5.9 | [3,3] sigmatropic shift |

**C=CC(SC#N)c1cccs1**

| product | reaction energy (kcal/mol) | kind |
|---|---|---|
| S=C=NC/C=C/c1cccs1 | -7.7 | [3,3] sigmatropic shift |
| C=C/C=C1/SC=CC1N=C=S | 11.2 | [3,3] sigmatropic shift |